Loss of ketene, calculated (electronic energies, gas phase; products apart; closed-shell steps only; machine-learned potential, ±0.5 kcal/mol)

(reaction energy, barrier; kcal/mol)
C#CC#CSC(C)=O | C#CC=C=S.C=C=O | +22.1 | 50.2
C=COC(=C)N=C | C=C=NC.C=C=O | +11.7 | 57.2
C=C(O)OB(C)C(C)C | C=C=O.CB(O)C(C)C | +7.8 | 47.0
CC(=O)NCCP(C)C | C=C=O.CP(C)CCN | +42.7 | 74.8
C=C(O)C(C)C(=O)C=O | C/C=C(/O)C=O.C=C=O | +18.0 | 38.1
C#CC(N=C)C(C)=O | C=C=CN=C.C=C=O | +24.1 | 65.1
CC(=O)CCCCO | C=C=O.CCCCO | +28.2 | 92.5
C=C(O)CC(=C)F | C=C(C)F.C=C=O | +14.3 | 42.7
C=C(NN)OC=S | C=C=O.NNC=S | -0.6 | 33.4
C=C(O)C(CC)CCC | C=C=O.CCCCCC | +17.1 | 89.0
CCCC(CN)C(C)=O | C=C=O.CCCCCN | +29.7 | 92.4
CC(=O)CCCC1CCC1 | C=C=O.CCCC1CCC1 | +28.3 | 93.2